Calculated relative energies of isomers, eV (gas phase, electronic energies; best shapes found; ±0.03 eV)

| isomer | energy |
|---|---|
| CC1=C[C@@H](C)[C@H](CF)O1 | 0.00 |
| C=C1C[C@@H](C)[C@H](CF)O1 | 0.10 |
| C=C1CO[C@@H](CF)[C@@H]1C | 0.39 |
| C[C@@H]1[C@H]2C[C@H]2O[C@H]1CF | 0.78 |
| C[C@@H](/C=C\F)[C@H]1C[C@H]1O | 1.20 |
| C[C@H](C1C=C1)[C@@H](O)CF | 2.19 |

---

| isomer | energy |
|---|---|
| C/C=C(/C)C(N)=P | 0.00 |
| C/C=C(/C)C(=N)P | 0.20 |
| C=C/C(C)=C(\N)P | 0.25 |
| C/C=C(/C)C1NP1 | 0.37 |
| CCC1(C)PC1=N | 0.44 |

---

| isomer | energy |
|---|---|
| C=C[C@@H]1OC(=O)[C@H]1F | 0.00 |
| C=CC(O)C(F)=C=O | 1.20 |
| C=CC1OC(O)=C1F | 1.56 |

---

| isomer | energy |
|---|---|
| CCCCSC#CCN | 0.00 |
| CCCCS[C]/C=C\N | 0.46 |
| NCC1[C]SCCCC1 | 0.51 |